Isomers by computed energy, kcal/mol (electronic energies, gas phase; best shapes found)

C/C(F)=C/c1ccc(Cl)cc1 < C=C(F)Cc1ccc(Cl)cc1 < C=C(CF)c1ccc(Cl)cc1 < F[C@H]1C[C@H]1c1ccc(Cl)cc1 < F/C=C/C=C1/C=CC(Cl)=CC1
0.0, 4.8 ± 0.8, 6.7 ± 0.8, 16.4 ± 0.8, 32.7 ± 0.8

C=NC1=NC(=C)CC1=C < C=NC12N=C1CCC2=C < C=NC1=N[C@]23CC[C@]12C3 < C=NC1=NC2=CC1CC2 < C/N=C1\N2[C@@H]3[C@@]14CC[C@@]324
0.0, 47.0 ± 0.6, 66.6 ± 0.6, 74.6 ± 2.1, 105.2 ± 0.6

[OH+]=C1CCCC1 < CCCCC#[O+] < CC1CC(=[OH+])C1 < [OH2+]C1=CCCC1 < OC1C[CH+]CC1
0.0, 13.4 ± 0.3, 22.2 ± 0.2, 30.5 ± 0.2, 32.6 ± 0.3

CC(=O)CCN < NCCCC=O < NC/C=C\CO < OCC1CCN1 < NCCC1CO1
0.0, 7.7 ± 0.4, 22.4 ± 0.4, 24.9 ± 0.4, 30.3 ± 0.4

[O-][N+]1=CCC(F)O1 < [O-][N+]1=CC(F)CO1 < O=[N+]([O-])[C@H]1C[C@@H]1F
0.0, 7.3 ± 0.5, 12.8 ± 0.5

CC(=O)NCC[SiH2]N < C[C@H]1NC[C@@H](N)[SiH2]O1 < CC(=O)NCC(N)[SiH3] < C[C@]1(O)NC[C@@H]([SiH3])N1 < C=C(O)NCC(N)[SiH3]
0.0, 17.1 ± 0.6, 33.7 ± 0.6, 44.0 ± 0.6, 59.8 ± 0.6